Computed reactions and their energies (gas phase, electronic energies; products apart; closed-shell steps only; ±0.7 kcal/mol)

Reactant: N#Cc1ccc(C[S-])cc1
Product: N#Cc1ccc([CH-]S)cc1
Reaction energy: +12.5 kcal/mol

Reactant: N#Cc1ccc(C[S-])cc1
Product: [CH2-]Sc1ccc(C#N)cc1
Reaction energy: +43.0 kcal/mol

Reactant: N#Cc1ccc(C[S-])cc1
Product: N#Cc1[c-]cc(CS)cc1
Reaction energy: +41.4 kcal/mol

Reactant: N#Cc1ccc(C[S-])cc1
Product: C=C1C=CC([S-])(C#N)C=C1
Reaction energy: +23.2 kcal/mol

Reactant: N#Cc1ccc(C[S-])cc1
Product: N#CC1=C/C=[C-]/CS/C=C\1
Reaction energy: +97.2 kcal/mol

Reactant: CN(Cc1ccco1)[N+](=O)[O-]
Product: C=NCc1ccco1.O=NO
Reaction energy: +6.0 kcal/mol

Reactant: CN(Cc1ccco1)[N+](=O)[O-]
Product: C/N=C\c1ccco1.O=NO
Reaction energy: +2.6 kcal/mol

Reactant: CN(Cc1ccco1)[N+](=O)[O-]
Product: CO/[N+]([O-])=N/Cc1ccco1
Reaction energy: +14.4 kcal/mol

Reactant: CN(Cc1ccco1)[N+](=O)[O-]
Product: C=NC.O=[N+]([O-])c1ccco1
Reaction energy: +19.3 kcal/mol

Reactant: FCC1(Cl)[O+]=C[BH-](Cl)[SiH2]1
Product: FC[C@]1(Cl)O[C@H](BCl)[SiH2]1
Reaction energy: -11.0 kcal/mol

Reactant: FCC1(Cl)[O+]=C[BH-](Cl)[SiH2]1
Product: FC/C(=[O+]/C=[BH-]/Cl)[SiH2]Cl
Reaction energy: -12.1 kcal/mol

Reactant: FCC1(Cl)[O+]=C[BH-](Cl)[SiH2]1
Product: Cl.F/C=C1\[O+]=C[BH-](Cl)[SiH2]1
Reaction energy: +16.8 kcal/mol

Reactant: CC1OC1[BH2-][N+](C)(S)C=O
Product: C.C[C@H]1O[C@@H]1BN(S)C=O
Reaction energy: -25.6 kcal/mol